Calculated reactions, lowest barriers found (gas phase, electronic energies; products apart; from a machine-learned potential)

# S=C(Cl)CC1CCC1
  Cl.S=C=CC1CCC1   ΔE = +22.3 ± 0.6 kcal/mol   Ea = 46.7 ± 0.7 kcal/mol
  S/C(Cl)=C\C1CCC1   ΔE = +5.9 ± 0.6 kcal/mol   Ea = 65.7 ± 0.6 kcal/mol
  Cl.S=C1C[C@H]2C[C@@H]1C2   ΔE = +6.7 ± 0.6 kcal/mol   Ea = 67.8 ± 0.6 kcal/mol
  C=C.C=CCC(=S)Cl   ΔE = +24.0 ± 0.6 kcal/mol   Ea = 68.1 ± 2.1 kcal/mol
  C=CCCCC(=S)Cl   ΔE = -2.9 ± 0.6 kcal/mol   Ea = 70.1 ± 0.6 kcal/mol